Isomers by computed energy, kcal/mol (electronic energies, gas phase; best shapes found; machine-learned potential, ±0.6 kcal/mol)

CCC1(N)OCB(O)O1 < CCC(=N)OCB(O)O < CCC(=N)OB(O)CO < C/C=C(/N)OCB(O)O
0, 1, 5, 15

CCC1=C(N)[C@H](C)C[C@H]1Cl < CC[C@H]1C(=N)[C@H](C)C[C@H]1Cl < CCC1=CC[C@@H](C)[C@]1(N)Cl
0, 1, 2

C=N/C(=C\C)C(=C)F < C=N/C(=C/C)C(=C)F < C=NC1=C(F)CC1C < C/N=C1\C(F)=CC1C < C=N[C@]12C[C@H]1C[C@@H]2F < C=CCC(F)=C=NC < C[C@H]1C[C@@]2(F)CN=C12 < C/N=C1/[C@@]2(F)C[C@@]12C < CC/N=C1\[C@H]2C[C@@]12F
0, 2, 7, 8, 16, 20, 33, 35, 37

C=C(N[SiH3])OCCC#N < N#CCCOC(=N)C[SiH3] < N#CCCO/C(N)=C/[SiH3] < N#CCCOC(=[NH2+])C[SiH2-]
0, 1, 9, 43